[1,3] hydrogen shift: 6 computed examples (electronic energies, gas phase; closed-shell steps only; ±0.6 kcal/mol)

(barrier, reaction energy; kcal/mol)
- CS(=O)N1CC1 → [CH2-][S+](O)N1CC1: 53.6, 36.4
- C=CO/C(C)=N/N/C=C/C → C=CO/C(C)=N/N=C/CC: 61.2, -10.8
- NC(=O)C1CN1CF → N/C(O)=C1/CN1CF: 68.7, 40.3
- CSN1CC1C(C)=O → CSN1C/C1=C(/C)O: 70.0, 21.0
- CC(=O)C(C)SN → C/C(O)=C(\C)SN: 70.0, 8.7
- O=C(O)C[NH2+][B-](F)(F)F → OC(O)=C[NH2+][B-](F)(F)F: 73.1, 23.9